Computed reactions and their energies (electronic energies, gas phase; reactants and products apart; ±1.8 kJ/mol)

# NCF.[N-]=[N+]=N

| product | reaction energy (kJ/mol) | kind |
|---|---|---|
| N#N.[NH-][NH2+]CF | +21 | substitution at nitrogen |
| C=N.N/N=N\F | +191 |  |
| N=[N+]([NH-])NCF | +127 | addition |